Isomers, calculated energies in eV (gas phase, electronic energies; best shapes found)

| isomer | energy |
|---|---|
| CC(/N=C/C(=O)O)P(C)C | 0.00 |
| CP(C)C1CN1CC(=O)O | 0.66 ± 0.03 |
| CP(C)C1CN1C=C(O)O | 1.57 ± 0.03 |

| isomer | energy |
|---|---|
| C=C(C=N)C(=O)CC(S)OC | 0.00 |
| COC(S)CC#CCNC=O | 0.42 ± 0.03 |
| C=C=C(O)CC(OC)SC=N | 1.12 ± 0.03 |
| C=C=C(CC(S)OC)OC=N | 1.23 ± 0.03 |

| isomer | energy |
|---|---|
| C=C/C=N/SCOC | 0.00 |
| C=C=CNSCOC | 1.00 ± 0.02 |
| COCSN1C=CC1 | 1.00 ± 0.02 |

| isomer | energy |
|---|---|
| CC1=NCCO1 | 0.00 |
| C=C/N=C(/C)O | 0.37 ± 0.02 |
| CC(=O)N1CC1 | 0.75 ± 0.02 |
| C=C(O)N1CC1 | 1.60 ± 0.02 |
| C=C([O-])[NH+]1CC1 | 2.25 ± 0.02 |

| isomer | energy |
|---|---|
| C=NC(NC(C)=O)OC(F)(F)F | 0.00 |
| CC(=O)N(CC=N)OC(F)(F)F | 1.52 ± 0.04 |
| CC(=O)/N=C\CNOC(F)(F)F | 1.77 ± 0.04 |
| CC(=O)NC1CN1OC(F)(F)F | 1.92 ± 0.04 |

| isomer | energy |
|---|---|
| CS(=O)N1CC1C(F)(F)F | 0.00 |
| CS1=NC(C(F)(F)F)CO1 | 0.23 ± 0.03 |
| [CH2-][S+](O)N1CC1C(F)(F)F | 1.60 ± 0.03 |